Calculated reaction energies (gas phase, no zero-point energy; reactants and products apart; closed-shell steps only)

reaction, reaction energy (eV)
CB1CC1.CCOCN=S>>CCOC[N+]#S12C[B-]1(C)C2  -1.36 ± 0.09
CCN(C)C1(C)CCNO1>>CC=N.CCN(C)C(C)=O  -1.44 ± 0.03
CCN(C)C1(C)CCNO1>>C=C(C)N(C)CC.C=[NH+][O-]  +1.47 ± 0.03
CCN(C)C1(C)CCNO1>>C=NOC(C)(C)N(C)CC  +0.34 ± 0.03